Calculated reaction energies (gas phase, no zero-point energy; reactants and products apart; closed-shell steps only; ±0.6 kcal/mol)

**C=CCCN(N)CS**

| product | reaction energy (kcal/mol) |
|---|---|
| C=CCC[NH+](N)C[S-] | 15.8 |
| CC1CCN(CS)N1 | -18.6 |
| NN1CCCCSC1 | -17.4 |
| C=CCCN([NH3+])[CH-]S | 63.0 |
| C=CCCCN=N.S | 9.8 |
| C[C@H]1CCN(N)[C@H]1S | -22.0 |
| C=CCCNN.C=S | 24.9 |

**C/C([SiH3])=C(\C)C(C)N(C)CN**

| product | reaction energy (kcal/mol) |
|---|---|
| C=C/C(C)=C(/C)[SiH3].CNCN | 20.6 |

**C1OCS[SiH2]1.C=CP1CC1=O**

| product | reaction energy (kcal/mol) |
|---|---|
| C=CP1C[C@H]1O[Si@H]1COCS1 | -57.5 |
| C[C@H]([Si@H]1COCS1)P1CC1=O | -36.2 |